Easiest reactions found, calculated (electronic energies, gas phase; relative to separate molecules; products apart, ions in contact; closed-shell steps only; machine-learned potential)

Start: C1CN2CC1C2.NNSCS

| product | reaction energy (kcal/mol) | barrier (kcal/mol) | kind |
|---|---|---|---|
| C=[N+]1CCCC1.NNSC[S-] | 29 ± 2 | 48 ± 2 |  |


Start: C=C1CCPC1.N=CON=C=S

| product | reaction energy (kcal/mol) | barrier (kcal/mol) | kind |
|---|---|---|---|
| N=COC1(CC2=NS2)CCPC1 | -37 ± 1 | 21 ± 1 |  |
| S=C=NOCNCC1=CPCC1 | -8 ± 1 | 45 ± 1 | addition |
| S=C=NOCNCC1=CCPC1 | -12 ± 1 | 47 ± 1 | addition |


Start: C=C(C)C1CO1.CS

| product | reaction energy (kcal/mol) | barrier (kcal/mol) | kind |
|---|---|---|---|
| CSC(C)(C)C1CO1 | -24 ± 1 | 43 ± 1 | addition |
| CSC[C@H](C)[C@H]1CO1 | -22 ± 1 | 51 ± 1 | addition |
| C=C(C)C(O)CSC | -35 ± 1 | 51 ± 1 |  |
| C[C@H](CCS)[C@@H]1CO1 | -24 ± 1 | 91 ± 1 | addition |


Start: CC1(CP)CON=C=C1O

| product | reaction energy (kcal/mol) | barrier (kcal/mol) | kind |
|---|---|---|---|
| CC1(CP)CON=CC1=O | -50 ± 1 | 23 ± 1 | [1,3] hydrogen shift |


Start: O/C=N/CPS.O=C=C(Br)OP

| product | reaction energy (kcal/mol) | barrier (kcal/mol) | kind |
|---|---|---|---|
| O=CN(CPS)C(=O)C(Br)OP | -57 ± 1 | -2 ± 1 | addition |
| O=CN(CPS)/C(O)=C(\Br)OP | -38 ± 1 | 3 ± 1 | addition |
| O=C(SPC/N=C/O)C(Br)OP | -45 ± 1 | 33 ± 1 | addition |


Start: C=CCC1CO1.c1ccoc1

| product | reaction energy (kcal/mol) | barrier (kcal/mol) | kind |
|---|---|---|---|
| C1=CO[C@H](C/C=C/[C@H]2CO2)C1 | -9 ± 1 | 43 ± 1 | addition |
| C1=C[C@H](C/C=C/[C@@H]2CO2)CO1 | -7 ± 1 | 44 ± 1 | addition |
| C1=CO[C@H](C/C=C\[C@@H]2CO2)C1 | -7 ± 1 | 44 ± 1 | addition |
| C1=C[C@H](C/C=C/[C@H]2CO2)CO1 | -7 ± 1 | 44 ± 1 | addition |
| C1=C[C@H](C/C=C\[C@H]2CO2)CO1 | -6 ± 1 | 46 ± 1 | addition |
| C=CC[C@H]1C[C@@H]2C=C[C@H](O1)O2 | -29 ± 1 | 62 ± 1 |  |
| C=CC[C@H]1O[C@@H]1[C@@H]1C=CCO1 | -6 ± 1 | 63 ± 1 | addition |
| C=CC[C@]1([C@@H]2C=CCO2)CO1 | -6 ± 1 | 63 ± 1 | addition |


Start: C=CC(=C)OC.O=C(O)C1CO1

| product | reaction energy (kcal/mol) | barrier (kcal/mol) | kind |
|---|---|---|---|
| COC1=CCO[C@](O)([C@H]2CO2)C1 | -12 ± 1 | 32 ± 1 | [4+2] cycloaddition |


Start: CON(C)/C(=C/F)CO

| product | reaction energy (kcal/mol) | barrier (kcal/mol) | kind |
|---|---|---|---|
| C/N=C(/CO)CF.C=O | -26 ± 1 | 30 ± 1 | loss of formaldehyde |
| C=N/C(=C/F)CO.CO | -16 ± 1 | 51 ± 1 | loss of methanol |
| CON(C)C1(CF)CO1 | 8 ± 1 | 60 ± 1 |  |
| COC/C(=C\F)N(C)O | 1 ± 1 | 82 ± 1 |  |


Start: CC[C@H](SC)[C@](C)(O)SC

| product | reaction energy (kcal/mol) | barrier (kcal/mol) | kind |
|---|---|---|---|
| CCC(SC)C(C)=O.CS | 10 ± 1 | 52 ± 1 | loss of methanethiol |
| C=C(SC)C(CC)SC.O | 16 ± 1 | 67 ± 1 | loss of water |
| CC/C(SC)=C(\C)SC.O | 15 ± 1 | 68 ± 1 | loss of water |


Start: CC(=O)C1CO1.S

| product | reaction energy (kcal/mol) | barrier (kcal/mol) | kind |
|---|---|---|---|
| C[C@](O)(S)[C@H]1CO1 | -8 ± 1 | 38 ± 1 | addition |
| C[C@](O)(S)[C@@H]1CO1 | -11 ± 1 | 38 ± 1 | addition |
| CC(=O)C(S)CO | -35 ± 1 | 50 ± 1 |  |
| CC(=O)C(O)CS | -35 ± 1 | 51 ± 1 |  |
| C.O=C(S)C1CO1 | -5 ± 1 | 70 ± 1 |  |


Start: CC(=S)OCS.CCPC(C)=O

| product | reaction energy (kcal/mol) | barrier (kcal/mol) | kind |
|---|---|---|---|
| CC(=O)P[C@H](C)[C@](C)(S)OCS | -6 ± 1 | 81 ± 1 | addition |


Start: Cl.O=[N+]([O-])C1CO1

| product | reaction energy (kcal/mol) | barrier (kcal/mol) | kind |
|---|---|---|---|
| O=CCCl.O=NO | -22 ± 1 | 29 ± 1 |  |
| ClC1CO1.O=NO | -1 ± 1 | 43 ± 1 |  |